Computed reactions and barriers (electronic energies, gas phase; reactants and products apart; ±0.8 kcal/mol)

CC(=O)N[CH:2]=S.N=NC1C[NH:1]C1 → CC(=O)N[CH:2]([S-])[NH+:1]1CC(N=N)C1 (addition): formed N1–C2; barrier 6 kcal/mol, ΔE -7 kcal/mol

C[C:2](=O)[NH:3]C=S.N=NC1C[NH:1]C1 → C[C:2](=O)[N:1]1CC(N=N)C1.S=C[NH2:3] (exchange): broken N1–H4, C2–N3; formed N1–C2, H4–N3; barrier 40 kcal/mol, ΔE -9 kcal/mol